Easiest reactions found, calculated (gas phase, no zero-point energy; reactants and products apart; closed-shell steps only)

reaction, reaction energy, barrier (kcal/mol)
C#C[Si](C)(C)ON -> C#C[Si](C)(N)OC | -50.0 ± 0.5 | 55.4 ± 0.5
C#C[Si](C)(C)ON -> C#CO[Si](C)(C)N | -43.3 ± 0.5 | 57.0 ± 0.9
C#C[Si](C)(C)ON -> C.C#C[Si]1(C)NO1 | +27.8 ± 0.5 | 74.6 ± 0.5
C#C[Si](C)(C)ON -> C#C[SiH](C)C.N=O | +63.6 ± 0.5 | 83.2 ± 0.6
C[C@@H]1C2=NC[C@H]1[C@H](O)C2=O -> C[C@@H]1[C]N2C[C@H]1[C@H](O)C2=O | +19.8 ± 2.1 | 24.3 ± 2.1
C[C@@H]1C2=NC[C@H]1[C@H](O)C2=O -> C[C@@H]1C2=[NH+]C[C@H]1C(O)=C2[O-] | +11.8 ± 2.1 | 38.5 ± 0.7
C[C@@H]1C2=NC[C@H]1[C@H](O)C2=O -> C[C@@H]1C([C]O)=NC[C@H]1C=O | -4.0 ± 0.7 | 56.3 ± 0.7
C#CN1NS1.FC1C=NOC1 -> F[C@@H]1CON2SNN=C=C[C@H]12 | -42.0 ± 0.8 | 22.4 ± 0.8
C#CN1NS1.FC1C=NOC1 -> C=C(N1C=C(F)CO1)N1NS1 | -26.2 ± 0.8 | 43.9 ± 0.8
C#CN1NS1.FC1C=NOC1 -> C#CN1SN1[C@@H]1NOC[C@H]1F | -10.5 ± 0.8 | 45.0 ± 0.8
NO/C=C(\O)C1CCC1=O -> NO[C@@H]1C(=O)[C@H]2CC[C@]21O | +10.8 ± 0.7 | 43.8 ± 0.7
C/N=C(\CF)C(C)(C)N -> CNC1(CF)NC1(C)C | +11.6 ± 0.6 | 58.3 ± 0.6
C/N=C(\CF)C(C)(C)N -> C=C(C)/C(CF)=N/C.N | +15.8 ± 0.6 | 67.4 ± 0.6
C/N=C(\CF)C(C)(C)N -> C=NC(=C)C(C)(C)N.F | +9.7 ± 0.6 | 71.2 ± 0.7
CC[C@@H](C)C(=C=O)[C@H](O)NC -> CCC(C)C=C=O.CNC=O | -2.6 ± 0.8 | 43.4 ± 0.8
CC[C@@H](C)C(=C=O)[C@H](O)NC -> CC[C@@H](C)[C@H]1C(=O)N(C)[C@H]1O | -22.4 ± 0.8 | 61.2 ± 0.8
CCC(=C=C(C)[SiH3])[SiH2]O -> CCC#CC(C)[SiH3].O=[SiH2] | +52.0 ± 0.6 | 40.1 ± 0.6
CCC(=C=C(C)[SiH3])[SiH2]O -> CCC=C=C(C)[SiH3].O=[SiH2] | +49.6 ± 0.6 | 60.8 ± 0.7
CCC(=C=C(C)[SiH3])[SiH2]O -> CC#C/C(CC)=[SiH]\O.[SiH4] | +51.6 ± 0.6 | 62.0 ± 0.6
CCC(=C=C(C)[SiH3])[SiH2]O -> CC#C/C(=C\C)[SiH2]O.[SiH4] | +30.4 ± 0.6 | 71.4 ± 0.7
CS(=O)/C=C\S -> C[S+](O)/C=C\[S-] | +5.6 ± 0.5 | 6.5 ± 0.4
CS(=O)/C=C\S -> C.O=S=CC=S | +5.6 ± 0.4 | 45.6 ± 0.4
CS(=O)/C=C\S -> C[S+](O)/[C-]=C\S | +36.8 ± 0.4 | 49.3 ± 0.5
CS(=O)/C=C\S -> [CH2-][S+](O)/C=C\S | +29.2 ± 0.4 | 52.1 ± 0.4
S/C=C\CCl -> C=CC=S.Cl | +13.2 ± 0.3 | 27.4 ± 0.3
S/C=C\CCl -> C=CC(S)Cl | +3.0 ± 0.3 | 50.0 ± 0.4
S/C=C\CCl -> S=C/C=C\Cl.[H][H] | +31.9 ± 0.4 | 61.3 ± 0.4
S/C=C\CCl -> S=CCCCl | -0.4 ± 0.3 | 63.0 ± 0.3
FC(F)(F)O/C=C\S -> F.FC1(F)OC=CS1 | +6.3 ± 0.6 | 60.6 ± 0.6
FC(F)(F)O/C=C\S -> FC(F)(F)OC[C]S | +43.4 ± 0.6 | 62.8 ± 0.6
FC(F)(F)O/C=C\S -> FC(F)(F)O[C]CS | +50.4 ± 0.6 | 63.7 ± 0.6
FC(F)(F)O/C=C\S -> F/C=C\S.O=C(F)F | +11.7 ± 0.6 | 77.4 ± 0.6
FC(F)(F)/C=C\S -> F.FC(F)=CC=S | +22.2 ± 0.5 | 43.2 ± 0.5
FC(F)(F)/C=C\S -> FC(F)(F)CC=S | -2.5 ± 0.5 | 60.3 ± 0.5
CC(=O)N/C=C\S -> CC1(O)NC=CS1 | +8.1 ± 0.5 | 29.6 ± 0.5
CC(=O)N/C=C\S -> CC(=O)/N=C/CS | +9.8 ± 0.5 | 40.4 ± 0.5
CC(=O)N/C=C\S -> C/C(O)=N\C=C/S | +11.7 ± 0.5 | 45.4 ± 0.5
CC(=O)N/C=C\S -> CC=O.N=CC=S | +40.7 ± 0.5 | 65.4 ± 2.1
CC(=O)N/C=C\S -> C=C(O)N/C=C\S | +24.5 ± 0.5 | 68.2 ± 0.5
CC(=O)N/C=C\S -> CC(=O)/N=C/C=S.[H][H] | +44.6 ± 0.5 | 70.2 ± 0.5
CC(=O)N/C=C\S -> C/C(O)=N/CC=S | +18.2 ± 0.5 | 78.2 ± 0.5
CC(=O)N/C=C\S -> C=C=O.N=CCS | +41.3 ± 0.5 | 82.9 ± 0.5
CC(=O)N/C=C\S -> C.O=c1[nH]ccs1 | -2.4 ± 0.5 | 86.8 ± 0.6
CC(=O)N/C=C\S -> C.O=C=N/C=C\S | +17.3 ± 0.5 | 87.4 ± 0.5